Lowest calculated barriers found (gas phase, no zero-point energy; products apart; from a machine-learned potential, ±3 kJ/mol)

product, barrier, reaction energy (kJ/mol)

# CCC(CC)(N=O)N=O
C/C=C(/CC)N=O.N=O	167	88
C=C.CC/C(N=O)=N\O	198	35  (loss of ethylene)
CC/C(N=O)=[N+](\[O-])CC	216	-63  ([1,2] shift of a group)
C=C(CC)N=O.CN=O	270	81